[4+2] cycloaddition, calculated (gas phase, electronic energies; relative to separate molecules; machine-learned potential, ±0.04 eV)

barrier, reaction energy in eV
C#CC(=O)C=S.N=C1C2SN12 → S=CC1=C=CN[C@]2(O1)[C@H]1SN12: 0.96, -0.56
C=C/C=C(/C)S.N/N=C(/O)S → C[C@]1(S)C=CCN(N)[C@]1(O)S: 1.44, -0.63
CN1N=NC(N)=C1CN.S=C1C(Br)=NN2CN12 → CN1N2N=C(N)[C@]1(CN)N1N3CN3C(=S)[C@]21Br: 1.48, 0.94
C=C(S)S.ONc1cnnnc1Cl → ONC1=CN2N=NC1(Cl)CC2(S)S: 1.38, 0.07
CC1=CN=NC1.CC=C=C=CCl → C/C=C1/C(=C\Cl)C2(C)C=NN1C2: 0.93, -1.86
C=C1NCC1=N.F/C=C/C1CS1 → F[C@H]1CC2=C(CN2)N[C@@H]1[C@@H]1CS1: 1.46, -1.25